Loss of formic acid, calculated barrier and reaction energy (electronic energies, gas phase; products apart; closed-shell steps only; from a machine-learned potential, ±0.6 kcal/mol)

barrier, reaction energy in kcal/mol
C=C=C(C#N)OCO>>CC#CC#N.O=CO  45.3  -17.7
C=C=C(CS)OCO>>CC#CCS.O=CO  46.6  -10.8
CC(O)C=C=COCO>>C#CCC(C)O.O=CO  47.6  -12.5
C=C=C(C#N)OCO>>C=C=C=C=N.O=CO  64.9  +15.4
CC/C(=C\C(O)O)CF>>C=C(CC)CF.O=CO  75.6  -0.1
OC(O)CCC(F)OCF>>CCC(F)OCF.O=CO  85.1  +0.7